Calculated reactions and barriers (gas phase, electronic energies; relative to separate molecules; ±0.4 kcal/mol)

reactant: CC[OH:3].O=C/C=C\[CH:1]=[O:2]
product: CC[O:3][CH:1](/C=C\C=O)[OH:2]
bonds: broken O3-H4; formed C1-O3, O2-H4
barrier: 32.7 kcal/mol
reaction energy: -11.8 kcal/mol

reactant: CC[OH:3].O=C/[CH:1]=[CH:2]\C=O
product: CC[O:3][CH:1](C=O)[CH2:2]C=O
bonds: broken O3-H4; formed C1-O3, C2-H4
barrier: 40.1 kcal/mol
reaction energy: -15.8 kcal/mol

reactant: C[CH2:3]O.O=C/[CH:1]=[CH:2]\C=O
product: C[C@H:3](O)[C@@H:2](C=O)[CH2:1]C=O
bonds: broken C3-H4; formed C1-H4, C2-C3
barrier: 73.1 kcal/mol
reaction energy: -27.8 kcal/mol

reactant: CC[OH:3].O=C/[CH:2]=[CH:1]\C1CO1
product: CC[O:3][C@@H:1]([C@@H]1CO1)[CH2:2]C=O
bonds: broken O3-H4; formed C1-O3, C2-H4
barrier: 43.2 kcal/mol
reaction energy: -15.8 kcal/mol

reactant: C(/C=[CH:1]\C1CO1)=[O:2].OC[CH3:3]
product: OC[CH2:3][C@@H:1](/C=C\[OH:2])[C@H]1CO1
bonds: broken C3-H4; formed C1-C3, O2-H4
barrier: 52.3 kcal/mol
reaction energy: -13.7 kcal/mol